Calculated reactions and barriers (electronic energies, gas phase; relative to the pair in contact; products in contact; from a machine-learned potential)

Fc1ccc(-c2cc[cH:1]o2)cc1.N#C[CH2-:2]>>Fc1ccc(-c2cc[c-:1]o2)cc1.N#C[CH3:2]
broken C1–H3; formed H3–C2
Ea = 14.5 ± 1.1 kcal/mol   energy change 7.0 ± 1.1 kcal/mol

Fc1cc[c:1](-c2ccco2)cc1.N#C[CH2-:2]>>N#C[CH2:2][C:1]1(c2ccco2)C=C[C-](F)C=C1
formed C1–C2
Ea = 23.2 ± 1.1 kcal/mol   energy change 12.2 ± 1.1 kcal/mol

C([CH2-:3])#[N:4].Fc1ccc(-c2c[cH:1][cH:2]o2)cc1>>Fc1ccc(C2=C[CH2:1][CH:2]([N:4]=C=[CH-:3])O2)cc1
broken C3–H5; formed C1–H5, C2–N4
Ea = 57.3 ± 1.1 kcal/mol   energy change 24.3 ± 1.1 kcal/mol

[F-:3].c1co[c:1]([Br:2])c1>>[Br-:2].c1co[c:1]([F:3])c1
broken C1–Br2; formed C1–F3
Ea = 2.4 ± 0.5 kcal/mol   energy change -48.6 ± 0.7 kcal/mol

Brc1cc[cH:1]o1.[F-:2]>>Br[C-]1C=C[CH:1]([F:2])O1
formed C1–F2
Ea = 4.7 ± 0.5 kcal/mol   energy change 2.0 ± 0.5 kcal/mol

Brc1c[cH:1][cH:3][o:2]1.[F-:4]>>Br/C(=C/[C:1]#[CH:3])[O-:2].[FH:4]
broken C1–H5, O2–C3; formed H5–F4
Ea = 7.3 ± 0.5 kcal/mol   energy change -24.4 ± 0.6 kcal/mol

Brc1cc[cH:2][o:1]1.[F-:3]>>Br/C(=C/C=[CH:2]/[F:3])[O-:1]
broken O1–C2; formed C2–F3
Ea = 12.2 ± 0.5 kcal/mol   energy change -36.7 ± 0.5 kcal/mol

Brc1occ[cH:1]1.[F-:2]>>Br[C-]1OC=C[CH:1]1[F:2]
formed C1–F2
Ea = 15.1 ± 0.5 kcal/mol   energy change 9.5 ± 0.5 kcal/mol

Br[c:2]1[cH:1]cc[o:3]1.[F-:4]>>Br[C:2]#[C:1]/C=C\[O-:3].[FH:4]
broken C1–H5, C2–O3; formed H5–F4
Ea = 19.6 ± 0.5 kcal/mol   energy change -4.4 ± 0.5 kcal/mol

[F-:3].c1coc([CH2:1][Cl:2])c1>>[Cl-:2].c1coc([CH2:1][F:3])c1
broken C1–Cl2; formed C1–F3
Ea = 10.7 ± 0.6 kcal/mol   energy change -22.1 ± 0.6 kcal/mol

[F-:4].c1c[cH:1]c([CH2:2][Cl:3])o1>>C1=C[CH:1]([F:4])C(=[CH2:2])O1.[Cl-:3]
broken C2–Cl3; formed C1–F4
Ea = 22.8 ± 0.6 kcal/mol   energy change -5.1 ± 0.6 kcal/mol

Cl[CH2:3][c:1]1ccc[o:2]1.[F-:4]>>Cl[CH:3]=[C:1]=C/C=C\[O-:2].[FH:4]
broken C1–O2, C3–H5; formed H5–F4
Ea = 28.3 ± 0.6 kcal/mol   energy change 22.3 ± 0.6 kcal/mol

ClCc1c[cH:1][cH:3][o:2]1.[F-:4]>>ClC/C(=C/[C:1]#[CH:3])[O-:2].[FH:4]
broken C1–H5, O2–C3; formed H5–F4
Ea = 36.5 ± 0.6 kcal/mol   energy change 16.1 ± 0.6 kcal/mol

ClCc1cc[cH:2][o:1]1.[F-:3]>>ClC/C(=C/C=[CH:2]/[F:3])[O-:1]
broken O1–C2; formed C2–F3
Ea = 40.1 ± 0.6 kcal/mol   energy change 5.0 ± 0.6 kcal/mol

N#Cc1ccc(-c2ccco2)c[cH:1]1.[F-:2]>>N#C[C-]1C=CC(c2ccco2)=C[CH:1]1[F:2]
formed C1–F2
Ea = 7.0 ± 1.0 kcal/mol   energy change 4.6 ± 1.0 kcal/mol

N#Cc1ccc(-c2occ[cH:1]2)cc1.[F-:2]>>N#Cc1ccc([C-]2OC=C[CH:1]2[F:2])cc1
formed C1–F2
Ea = 10.3 ± 1.0 kcal/mol   energy change 9.2 ± 1.0 kcal/mol

N#Cc1ccc(-[c:1]2ccc[o:2]2)cc1.[F-:3]>>N#Cc1ccc(/[C:1](=C/C=C\[O-:2])[F:3])cc1
broken C1–O2; formed C1–F3
Ea = 34.4 ± 1.0 kcal/mol   energy change -9.6 ± 1.0 kcal/mol